[1,5] hydrogen shift, calculated (electronic energies, gas phase; closed-shell steps only; from a machine-learned potential)

barrier, reaction energy in kcal/mol
C=C(C#CN)C(C)CC | CCC(C)C(C)=C=C=N | 65.2 ± 0.6 | -0.2 ± 0.7
COCC[C+](C)[SiH3] | C=C([SiH3])CC[OH+]C | 1.4 ± 0.5 | -12.6 ± 0.5
CC1=C2C(=O)C2CO1 | C=C1OCC2C(O)=C12 | 35.9 ± 0.3 | 15.6 ± 0.3
C=CC1=C(O)CC=C1 | C=CC1=CCCC1=O | 84.8 ± 0.3 | -13.4 ± 0.3
C=CC(SC)=C(C)C | C=C(C)/C(=C\C)SC | 41.4 ± 0.6 | -0.3 ± 0.6
N=C1CC=C1C(F)=S | N=C1C=C/C1=C(\F)S | 66.7 ± 0.6 | 10.6 ± 0.6
CC1=C(C)CNC=C1 | CC1=CCNC=C1C | 53.4 ± 0.6 | 0.6 ± 0.6
C=C/C(C#CNC)=C\C | C=CC(=C=CNC)C=C | 67.8 ± 0.6 | 0.4 ± 0.7
C/C(=C/O)C1=CC1 | CC(C=O)=C1CC1 | 26.3 ± 0.3 | -20.6 ± 0.3
CC(N=O)B1C[SiH2]CO1 | CC([NH+]=O)B1C[SiH-]CO1 | 52.2 ± 2.1 | 33.4 ± 2.1